Easiest reactions found, calculated (electronic energies, gas phase; reactants and products apart; closed-shell steps only; from a machine-learned potential)

C=C1NN(C)S1.OC/N=C\S

| product | barrier (eV) | reaction energy (eV) |
|---|---|---|
| CN1NC(CN(C=S)CO)S1 | 1.73 ± 0.04 | -1.29 ± 0.03 |

CC1=C(N)CC=C1N=O

| product | barrier (eV) | reaction energy (eV) |
|---|---|---|
| CC1=C(N=O)CC=C1N | 1.34 ± 0.03 | -0.22 ± 0.03 |
| CC1=C(N=O)CCC1=N | 3.63 ± 0.03 | -0.27 ± 0.03 |
| C/C=C(/N=O)C(C)=C=N | 4.75 ± 0.03 | 1.04 ± 0.03 |

CCC(O)=C=C(O)C#CCl

| product | barrier (eV) | reaction energy (eV) |
|---|---|---|
| CCC(=O)C1=C(O)C/1=C\Cl | 1.60 ± 0.03 | -0.55 ± 0.03 |
| CCC(=O)/C=C(/O)C#CCl | 1.68 ± 0.03 | -1.17 ± 0.03 |
| CCC(=O)C#CC#CCl.O | 1.75 ± 0.03 | 0.04 ± 0.03 |
| CCC#CC(O)=C=C(O)Cl | 2.86 ± 0.03 | -0.22 ± 0.03 |
| CC.O=C(C#CO)C#CCl | 3.71 ± 0.03 | 1.17 ± 0.03 |

CNC(C)(F)C[SiH3]

| product | barrier (eV) | reaction energy (eV) |
|---|---|---|
| CN/C(C)=C/[SiH3].F | 1.62 ± 0.02 | 0.63 ± 0.02 |
| C/N=C(\C)C[SiH3].F | 1.65 ± 0.02 | 0.61 ± 0.02 |
| CC(C)(F)NC[SiH3] | 4.17 ± 0.02 | 0.16 ± 0.02 |
| C/N=C(\C)F.C[SiH3] | 4.41 ± 0.02 | 0.73 ± 0.02 |

CC(=O)CCSN(C)C

| product | barrier (eV) | reaction energy (eV) |
|---|---|---|
| C=CC(C)=O.C[NH+](C)[S-] | 1.46 ± 0.03 | 1.36 ± 0.03 |
| C/C(O)=C\CSN(C)C | 2.97 ± 0.03 | 0.44 ± 0.03 |
| C/C(O)=C/CSN(C)C | 3.16 ± 0.03 | 0.33 ± 0.03 |
| C=CSN(C)C.CC=O | 3.30 ± 0.03 | 1.31 ± 0.03 |

C=C(/C(ON)=C(/C)O)N(C)C

| product | barrier (eV) | reaction energy (eV) |
|---|---|---|
| C=C(C(ON)C(C)=O)N(C)C | 2.20 ± 0.03 | -0.21 ± 0.03 |

CCC[C@H]1O[C@@H]1CC

| product | barrier (eV) | reaction energy (eV) |
|---|---|---|
| CCCCC(=O)CC | 2.69 ± 0.09 | -1.07 ± 0.01 |
| C/C=C/C(O)CCC | 2.69 ± 0.01 | -0.42 ± 0.01 |
| CC/C=C/C(O)CC | 2.73 ± 0.01 | -0.41 ± 0.01 |
| CCC(O)C1CCC1 | 3.53 ± 0.01 | -0.17 ± 0.01 |
| C=CC(CC)OCC | 4.40 ± 0.09 | 0.00 ± 0.01 |

CC(F)[SiH2]C1=C(CO)C1=O

| product | barrier (eV) | reaction energy (eV) |
|---|---|---|
| C=C[SiH2]F.OCC1=C=C1O | 1.57 ± 0.03 | 0.62 ± 0.03 |
| CC(F)[SiH2]C#CCO.[C-]#[O+] | 2.25 ± 0.09 | -0.35 ± 0.03 |
| CC(F)/[SiH]=C\C(=C=O)CO | 2.27 ± 0.03 | 0.09 ± 0.03 |
| C[C@H](F)[SiH2]C(=C=O)[C@@H]1CO1 | 2.31 ± 0.03 | -0.51 ± 0.03 |
| C=O.CC(F)[SiH2]C1=C=C1O | 2.38 ± 0.03 | 2.37 ± 0.03 |
| CC(F)/[SiH]=C1C(O)=C\1CO | 2.68 ± 0.03 | 1.48 ± 0.03 |

COCC([SiH3])C=[N+](C)C

| product | barrier (eV) | reaction energy (eV) |
|---|---|---|
| C=[O+]CC([SiH3])CN(C)C | 2.05 ± 0.03 | 2.00 ± 0.03 |
| CN(C)C1C[SiH2][O+](C)C1 | 3.29 ± 0.03 | -0.29 ± 0.03 |
| C/N=C\C([SiH3])C[O+](C)C | 4.07 ± 0.03 | 1.91 ± 0.03 |

C/C=C(/C(C)=O)C1=CC1

| product | barrier (eV) | reaction energy (eV) |
|---|---|---|
| C=CC(C(C)=O)=C1CC1 | 1.57 ± 0.02 | -0.51 ± 0.02 |
| C=CC(=C=CC)C(C)=O | 2.08 ± 0.02 | -0.76 ± 0.02 |
| C=C/C=C(/C=C)C(C)=O | 2.49 ± 0.02 | -1.20 ± 0.02 |
| CCC(C(C)=O)=C1C=C1 | 2.73 ± 0.02 | 0.14 ± 0.02 |

C=C/C(=C/C)CC(=C)C

| product | barrier (eV) | reaction energy (eV) |
|---|---|---|
| C=C(C)CC1=CCC1C | 1.89 ± 0.02 | 0.37 ± 0.02 |

F[C@]1(S)COC[C@@H]1Cl

| product | barrier (eV) | reaction energy (eV) |
|---|---|---|
| F.S=C1COCC1Cl | 2.03 ± 0.02 | 0.44 ± 0.02 |
| F[C@@]1(Cl)COC[C@H]1S | 2.27 ± 0.03 | -0.05 ± 0.02 |
| F.SC1=COCC1Cl | 2.68 ± 0.02 | 0.26 ± 0.02 |
| Cl.FC1(S)C=COC1 | 2.69 ± 0.02 | 0.53 ± 0.02 |
| FC1=COCC1Cl.S | 3.18 ± 0.03 | 0.97 ± 0.02 |
| FC1=C(Cl)COC1.S | 3.35 ± 0.02 | 1.07 ± 0.03 |
| FC(=S)COCCCl | 3.45 ± 0.02 | 0.53 ± 0.02 |
| COCC(Cl)C(F)=S | 4.73 ± 0.02 | 0.56 ± 0.02 |